Calculated reaction energies (electronic energies, gas phase; ±0.03 eV)

Reactions of S=C1N=C2CCSC1C2

| product | reaction energy (eV) |
|---|---|
| C=C1CCSC2SC2=N1 | +0.23 |
| SC1=N[C@]23CCS[C@]12C3 | +0.98 |
| S=C1NC2=CCSC1C2 | +0.10 |
| SC1=N[C@]23C[C@H]1S[C@H]2C3 | +0.76 |